[R]C#C with cyclopentadiene ([4+2] cycloaddition): calculated barriers for 7 substituents R (gas phase, electronic energies; relative to separate molecules; lowest routes found)

R = 4-chlorophenyl: C#Cc1ccc(Cl)cc1.C1=CCC=C1 → Clc1ccc(C2=C[C@H]3C=C[C@@H]2C3)cc1

R,barrier / kcal/mol,reaction energy / kcal/mol
acetyl,17.0 ± 0.4,-39.2 ± 0.4
4-chlorophenyl,20.8 ± 1.0,-33.9 ± 1.0
2-thienyl,21.2 ± 0.9,-35.1 ± 0.8
4-fluorophenyl,21.2 ± 1.0,-33.6 ± 1.0
trimethylsilyl,21.3 ± 0.8,-26.0 ± 0.8
H,21.9 ± 0.3,-32.7 ± 0.3
benzyl,22.4 ± 0.6,-33.8 ± 0.6